Isomers by computed energy, kcal/mol (gas phase, no zero-point energy; best shapes found; machine-learned potential, ±0.6 kcal/mol)

N=C1CC([SiH3])C=NN1 < NC1=NN=CC([SiH3])C1 < N[C@@H]1C[C@@H]2C=NN1[SiH2]2 < NC1=CC([SiH3])CN=N1 < N=C1CC([SiH3])CN=N1 < N[C@@]12C[C@@H](CN=N1)[SiH2]2 < CC([SiH3])/C=N\N=C=N < N[C@@H]1N=N[C@@H]2[C@H]([SiH3])[C@@H]21 < NC1=NN[C]C([SiH3])C1 < N[C@@H]1C[C@H]2[SiH2][C@H]2N=N1
0.0, 3.3, 7.0, 17.5, 20.0, 22.1, 23.8, 26.3, 30.7, 31.3

CC(=O)NC(O)C=S < CC(=O)OC(S)C=N < CC(=O)/N=C/C(O)S < CC(=N)OC(S)C=O < CC(=O)N[C@@H]1O[C@H]1S < C=C(O)N[C@@H]1O[C@H]1S
0.0, 5.0, 9.1, 15.2, 16.4, 41.8